Computed activation energies (electronic energies, gas phase; relative to separate molecules; closed-shell steps only)

Start: O=C(O)CC1=CCCC1
→ C=C1CCCC1.O=C=O: activation energy 40.3 ± 0.4 kcal/mol  (loss of carbon dioxide)
→ O=C1C[C@@H]2CCC[C@H]2O1: activation energy 71.3 ± 0.4 kcal/mol
→ OC1(O)CC12C=CCC2: activation energy 73.0 ± 0.4 kcal/mol
→ OC(O)=CC1=CCCC1: activation energy 74.8 ± 0.4 kcal/mol  ([1,3] hydrogen shift)
→ C=C1C=CCC1.O=CO: activation energy 91.5 ± 0.4 kcal/mol  (loss of formic acid)
→ O[C@@H]1C=C2CCC[C@H]2O1: activation energy 92.8 ± 2.0 kcal/mol


Start: CO/N=C(\C)Br.O=C=NC1=CC1
→ CON1C(=O)N=C2C[C@@H]2[C@]1(C)Br: activation energy 24.4 ± 0.8 kcal/mol  ([4+2] cycloaddition)


Start: N#C/C=[O+]\[O-]
→ N#CC1OO1: activation energy 23.1 ± 2.0 kcal/mol  (ring closure (ring of 3))
→ O=CC#[N+][O-]: activation energy 31.9 ± 0.3 kcal/mol  ([1,4] shift of a group)
→ N#C[C][OH+][O-]: activation energy 96.3 ± 0.4 kcal/mol  ([1,2] hydrogen shift)


Start: CCN/C(N)=C(/N)SC
→ CC[NH2+]/C([NH-])=C(/N)SC: activation energy 51.0 ± 0.6 kcal/mol  ([1,3] hydrogen shift)
→ C.CC/N=C(\N)C(N)=S: activation energy 53.5 ± 0.7 kcal/mol  (loss of methane)
→ CC/N=C(\N)C(N)SC: activation energy 53.6 ± 0.6 kcal/mol  ([1,3] hydrogen shift)
→ CCN/C(N)=C(/[NH-])[SH+]C: activation energy 70.2 ± 0.6 kcal/mol  ([1,3] hydrogen shift)
→ CCNC(=N)C(=N)SC.[H][H]: activation energy 72.7 ± 0.6 kcal/mol  (loss of hydrogen)


Start: CCC(C[SiH3])SC
→ CC/C=C/[SiH3].CS: activation energy 64.9 ± 0.6 kcal/mol  (loss of methanethiol)
→ CCC([SiH3])CSC: activation energy 82.8 ± 0.6 kcal/mol
→ CCC(C)SC[SiH3]: activation energy 83.7 ± 0.5 kcal/mol
→ CCCC([SiH3])SC: activation energy 85.5 ± 0.5 kcal/mol
→ CSC(C)CC[SiH3]: activation energy 92.0 ± 0.5 kcal/mol
→ CCC(S)C[SiH2]C: activation energy 102.1 ± 2.1 kcal/mol


Start: CC/N=C(/C)S.CC1=CC(=O)S1
→ CCN(C(C)=S)C1(C)CC(=O)S1: activation energy 26.9 ± 0.8 kcal/mol  (addition)
→ C/C=N/[C@@](C)(S)[C@H]1C(=O)S[C@@H]1C: activation energy 32.2 ± 0.9 kcal/mol  (addition)
→ CCN(C(C)=S)[C@@H]1C(=O)S[C@H]1C: activation energy 35.2 ± 0.8 kcal/mol  (addition)
→ C/C=N/[C@@](C)(S)[C@@]1(C)CC(=O)S1: activation energy 36.0 ± 0.8 kcal/mol  (addition)
→ CC/N=C(/C)SC1(O)C=C(C)S1: activation energy 42.3 ± 0.8 kcal/mol  (addition)


Start: NC1=CCCC1C1CCC1
→ N=C1CCCC1C1CCC1: activation energy 71.9 ± 0.7 kcal/mol  ([1,3] hydrogen shift)
→ [NH3+]C1=CCC[C-]1C1CCC1: activation energy 91.3 ± 0.7 kcal/mol  ([1,3] hydrogen shift)


Start: CC/C(=C\P)CN
→ C=C(C=P)CC.N: activation energy 62.6 ± 0.5 kcal/mol  (loss of ammonia)
→ CC[C@@H]1[C@H](N)[C@H]1P: activation energy 67.0 ± 0.5 kcal/mol
→ CCC(C=P)CN: activation energy 71.9 ± 0.5 kcal/mol  ([1,3] hydrogen shift)
→ C.C=C(C=P)CN: activation energy 72.3 ± 0.5 kcal/mol  (loss of methane)
→ CCC1(CP)CN1: activation energy 76.4 ± 0.5 kcal/mol


Start: CCC[SiH2]CC(C)C
→ C=C(C)C.CCC[SiH3]: activation energy 75.8 ± 0.6 kcal/mol
→ C=CC.CCC[SiH2]C: activation energy 109.8 ± 0.6 kcal/mol  (loss of propene)
→ CCC[SiH](C)C(C)C: activation energy 120.8 ± 2.2 kcal/mol


Start: BrC1=CCCC1c1ccncc1
→ Br[C@@]12C=CC[C@@H]1[C@@]21C=CN=CC1: activation energy 63.5 ± 0.9 kcal/mol


Start: CC1(C)C=NC=C(Cl)C1
→ CC1(C)C=C(Cl)C=NC1: activation energy 44.7 ± 0.6 kcal/mol  ([1,5] hydrogen shift)
→ C=C(Cl)/C=N\C=C(C)C: activation energy 51.4 ± 0.6 kcal/mol  (ring opening)
→ CC1=CN=CC(C)(Cl)C1: activation energy 59.3 ± 0.6 kcal/mol  ([1,5] shift of a group)
→ C[C@@]12C[C@@H](Cl)C=N[C@@H]1C2: activation energy 63.2 ± 0.7 kcal/mol
→ CC1(C)[C@@H]2[C@@H](Cl)C=N[C@@H]21: activation energy 64.7 ± 0.7 kcal/mol
→ CC1(C)[C@@H]2[C@H](Cl)C=N[C@@H]21: activation energy 66.7 ± 0.7 kcal/mol
→ CC1(C)C=C(Cl)[C@@H]2N[C@@H]21: activation energy 81.7 ± 0.7 kcal/mol


Start: CC(S)C#COCF
→ CC([S-])C=C=[O+]CF: activation energy 51.0 ± 0.6 kcal/mol  ([1,3] hydrogen shift)
→ CC=C=C(S)OCF: activation energy 51.2 ± 0.6 kcal/mol  ([1,3] shift of a group)
→ CC(S)C(=C=O)CF: activation energy 55.7 ± 0.6 kcal/mol  ([1,3] shift of a group)
→ C=CC#COCF.S: activation energy 63.9 ± 2.1 kcal/mol  (loss of hydrogen sulfide)